Calculated start, saddle point and product (gas phase, no zero-point energy; from a machine-learned potential, ±0.3 kcal/mol)

N#CC[S-] → N#C[CH-]S ([1,2] hydrogen shift)

6
reactant, positions in Å
C -0.4 0.2 -0.1
S -0.7 1.5 1.1
C 0.9 -0.6 0.1
N 1.8 -1.2 0.3
H -0.3 0.6 -1.2
H -1.2 -0.5 -0.1

6
transition state, 50.1 kcal/mol above the reactant
C -0.4 -0.1 -0.2
S -0.6 1.6 0.7
C 0.9 -0.7 0.1
N 1.9 -1.3 0.2
H -0.4 1.3 -0.7
H -1.3 -0.7 -0.2

6
product, 21.1 kcal/mol relative to the reactant
C -0.4 -0.3 0.3
S -0.6 1.5 0.4
C 0.8 -0.8 0.2
N 1.9 -1.3 0.2
H -0.3 1.9 -0.9
H -1.3 -0.8 -0.1

Changing bonds at start, saddle and product (Å; atoms numbered as listed): C1–H5 1.09, 1.52, 2.48; S2–H5 2.44, 1.43, 1.37